Computed reactions, easiest found (gas phase, electronic energies; products apart, ions in contact; closed-shell steps only)

reaction, reaction energy, barrier (kJ/mol)
O=[N+]([O-])c1cc(-c2ccccc2)[nH]n1 >> O=[N+]([O-])c1cc(-c2ccccc2)n[nH]1  -1 ± 4  219 ± 4
O=[N+]([O-])c1cc(-c2ccccc2)[nH]n1 >> O=NOc1cc(-c2ccccc2)[nH]n1  -6 ± 4  273 ± 4
CCCCN(O)C(=O)SC >> CCCCN([O-])C(=O)[SH+]C  182 ± 3  190 ± 3
CCCCN(O)C(=O)SC >> C=CCC.CS/C(O)=N/O  126 ± 3  276 ± 3
CCCCN(O)C(=O)SC >> CCC/C=N\O.CS[C]O  274 ± 3  379 ± 3
COC(=O)c1cc[nH]n1 >> COC(=O)c1ccn[nH]1  -10 ± 3  215 ± 3
COC(=O)c1cc[nH]n1 >> COC(=O)C1=CCN=N1  120 ± 3  236 ± 3
COC(=O)c1cc[nH]n1 >> COC(=O)C1=N[NH2+][C-]=C1  312 ± 3  383 ± 3
COC(=O)c1cc[nH]n1 >> COc1cc[nH]n1.[C-]#[O+]  92 ± 3  428 ± 3
COC(=O)c1cc[nH]n1 >> C=O.O[C]c1cc[nH]n1  349 ± 3  438 ± 3
COC(=O)[SiH2-](Cl)OP(=O)(O)O >> COC(=O)[SiH2]OP(=O)(O)O.[Cl-]  -25 ± 3  11 ± 3
COC(=O)[SiH2-](Cl)OP(=O)(O)O >> COC(=O)[SiH](Cl)O[PH]([O-])(O)O  135 ± 3  137 ± 3
COC(=O)[SiH2-](Cl)OP(=O)(O)O >> COP(=O)(O)O[SiH2-](Cl)C(=O)O  -27 ± 3  289 ± 3
COCC12CN(CC1C)C2 >> C=O.CC1CN2CC1(C)C2  34 ± 3  365 ± 9
CP(O)C(C)(Cl)C#CN >> CC(C#CN)=P(C)=[OH+].[Cl-]  46 ± 3  116 ± 3
CP(O)C(C)(Cl)C#CN >> CP(O)C(C)(Cl)C=C=N  -47 ± 3  313 ± 3